Loss of hydrogen sulfide, calculated (gas phase, electronic energies; closed-shell steps only; from a machine-learned potential)

(barrier; kJ/mol)
C[Si@@H]1[SiH2]N[C@@H]1CS → C=C1N[SiH2][SiH]1C.S: 296 ± 9
C/C=C(/C)PS → C=CC(C)=P.S: 241 ± 2
CC(S)NSC(=S)CO → C/C=N/SC(=S)CO.S: 235 ± 3
CN(C#N)C(O)(S)CN → CN(C#N)C(=O)CN.S: 153 ± 3
C[SiH](S)C(C)(C)CNCS → C=NCC(C)(C)[SiH](C)S.S: 151 ± 3
C[C@@H](S)[C@@](C)(C#N)CN(C)N → C=CC(C)(C#N)CN(C)N.S: 301 ± 3
C/C=N/NCCS → C=CN/N=C/C.S: 327 ± 9
SC/N=C1\CNCS1 → C=NC1=CNCS1.S: 224 ± 3
N[C@@]12C[C@@H]1OC[C@H]2S → N[C@]12C=CO[C@H]1C2.S: 275 ± 2
C[C@]1(C#N)CC[C@@]1(C)S → CC1=CCC1(C)C#N.S: 299 ± 3
CO[C@@H](C)[C@@H](C)NS → COC(C)C(C)=N.S: 283 ± 9
C=C=C1C=CSC1S → C#Cc1ccsc1.S: 182 ± 9